[R]CC(C)(O)[OH2+]: calculated barriers against R (gas phase, no zero-point energy; closed-shell steps only; lowest routes found; from a machine-learned potential)

R = chloromethyl: CC(O)([OH2+])CCCl → CC(O)=[OH+].CCCl

barrier, kJ/mol
CC(O)([OH2+])CO → CC(O)=[OH+].CO: 297 ± 1
CC(O)([OH2+])CF → CC(O)=[OH+].CF: 362 ± 2
CC(O)([OH2+])CCCl → CC(O)=[OH+].CCCl: 303 ± 2
CC(O)([OH2+])CCO → CC(O)=[OH+].CCO: 294 ± 1
CC(O)([OH2+])CCl → CC(O)=[OH+].CCl: 285 ± 2